Calculated reactions, lowest barriers found (gas phase, electronic energies; ±0.6 kcal/mol)

CN/C=C/[C@@H]1O[C@@H]1O
- CNC(O)/C=C\C=O: barrier 35.5 kcal/mol, ΔE = -12.6 kcal/mol
- CNC/C=C\OC=O: barrier 38.0 kcal/mol, ΔE = -16.5 kcal/mol
- CN/C=C/C(O)C=O: barrier 44.2 kcal/mol, ΔE = -15.0 kcal/mol
- C/N=C/C=C/C(O)O: barrier 45.2 kcal/mol, ΔE = -15.5 kcal/mol
- CN/C=C/C(=O)CO: barrier 53.2 kcal/mol, ΔE = -25.5 kcal/mol